Computed reactions, easiest found (gas phase, no zero-point energy; products apart; from a machine-learned potential, ±0.02 eV)

**CCC([SiH3])C(=O)Cl**

| product | barrier (eV) | reaction energy (eV) | kind |
|---|---|---|---|
| CCC=C=O.[SiH3]Cl | 1.34 | +0.29 |  |
| CC/C=C(\Cl)O[SiH3] | 1.56 | -0.06 | [1,3] shift of a group |
| CCC([SiH3])=C=O.Cl | 1.66 | +0.96 | loss of hydrogen chloride |
| CCC(C=O)[SiH2]Cl | 2.09 | -1.11 |  |
| C=C.O/C(Cl)=C\[SiH3] | 2.80 | +1.88 | loss of ethylene |
| CC/C([SiH3])=C(/O)Cl | 3.04 | +0.74 | [1,3] hydrogen shift |